Isomers by computed energy, eV (electronic energies, gas phase; best shapes found; ±0.02 eV)

CCCC1(C)CN=C(C)O1  0.00
CCC/C(C)=C/NC(C)=O  0.00
CC/C=C(\C)CNC(C)=O  0.12
C=C(CCC)CNC(C)=O  0.18
CCCC(C)/C=N\C(C)=O  0.41
C=C1NCC(C)(CCC)O1  0.68
C=C(CCC)C/N=C(/C)O  0.81

ClC1=C(Cl)SC1  0.00
ClC(Cl)=C1CS1  0.41
ClCC1=C(Cl)S1  1.43
ClSC1=C(Cl)C1  1.57

CC1(OC=O)CCC(=O)C1  0.00
CC1=CC(O)(OC=O)CC1  0.23
CC1(OC=O)C=C(O)CC1  0.43
CCC(C)(C=C=O)OC=O  0.97

CCSB(CC)CC  0.00
CCCB(CC)SC  0.03
CCB(CC)CSC  0.95

O=NO/C=C\CF  0.00
O=[N+]([O-])/C=C\CF  0.03
[O-]/[N+](O)=C/C=C/F  0.33
[O-][N+](O)=C=CCF  1.72

C=CCNC(=N)C#CN  0.00
C=C(CN)C(N)=C=C=N  0.06
C=C1CNC1(N)C#CN  0.85
C#CCNC(N)=C=CN  0.96

CC1(C)NCSC1(C)[SiH3]  0.00
C[C@H]1CNCS[C@@]1(C)[SiH3]  0.10
C[C@H]1CNCS[C@]1(C)[SiH3]  0.15
C=C(C)C(C)([SiH3])SCN  0.74

C/C=C1/C(=O)CC1F  0.00
CC#C/C(O)=C\CF  0.84
C#C/C(O)=C\C(C)F  0.91
CC=C=C(O)/C=C\F  1.03
C=CC1=C(O)C1CF  1.72

CSC(C)(Cl)C(C)=O  0.00
CSC(C)(Cl)CC=O  0.25
CS[C@](C)(Cl)[C@H]1CO1  1.17

C1CN2COC(N1)O2  0.00
OCN1CCN=CO1  0.15
C1NC2CN(CO2)O1  0.35
C1CN2CON1CO2  1.84